Calculated relative energies of isomers, kJ/mol (electronic energies, gas phase; best shapes found)

C/N=C(/CCl)C1CS1 < C=N/C(=C/SC)CCl < CSC1CN=C1CCl < C=N/C([CH2-])=C/[S+](C)Cl < C[N-]C(=C\Cl)/C=[S+]/C
0, 12 ± 2, 25 ± 2, 124 ± 2, 225 ± 9